Calculated reactions (gas phase, electronic energies; machine-learned potential)

Start: C#CC(CC)=C(C)C
* C=C=C(CC)C(=C)C, barrier 50.9 ± 0.3 kcal/mol
* C#CC1(C(C)C)CC1, barrier 80.6 ± 2.0 kcal/mol
* C=C1CCC1=C(C)C, barrier 91.5 ± 2.0 kcal/mol
* C#C/C(C)=C(/C)CC, barrier 140.4 ± 0.4 kcal/mol

* * *

Start: C[C@@]1(O)CO[C@@H](N)C1
* CC(O)(CO)CC=N, barrier 54.2 ± 0.6 kcal/mol
* CC(O)(/C=C/N)CO, barrier 67.7 ± 0.6 kcal/mol
* CC1(O)C=COC1.N, barrier 68.7 ± 0.6 kcal/mol
* C=C1COC(N)C1.O, barrier 72.6 ± 0.6 kcal/mol
* COC(N)CC(C)=O, barrier 86.5 ± 0.6 kcal/mol
* CC(=O)COC(C)N, barrier 87.1 ± 0.6 kcal/mol
* C[C@H]1C[C@H](N)O[C@H]1O, barrier 92.1 ± 0.6 kcal/mol
* CC(C)(O)COC=N, barrier 97.8 ± 0.6 kcal/mol